Computed reactions, easiest found (gas phase, electronic energies; relative to separate molecules; ±0.8 kcal/mol)

{
 "reactant": "N=C=NCF.O=NSC1CN1",
 "reactions_kcal_mol": [
  {
   "product": "N#CN(CF)N(O)SC1CN1",
   "reaction_energy": 6.5,
   "barrier": 35.6,
   "type": "addition"
  }
 ]
}